Calculated relative energies of isomers, kcal/mol (gas phase, no zero-point energy; best shapes found; from a machine-learned potential, ±0.7 kcal/mol)

| isomer | energy |
|---|---|
| FC1CSCS1 | 0 |
| FCC1SCS1 | 15 |
| FCSCC=S | 19 |
| F/C=C/SCS | 21 |

| isomer | energy |
|---|---|
| NC1=C(C[SiH3])C(=C=O)CCO1 | 0 |
| N[C@@H]1OCCC(=C=O)[C@]12C[SiH2]2 | 17 |
| [NH2+]=C1OCCC(=C\[O-])/C1=C\[SiH3] | 18 |
| N=C=C(C[SiH3])C(=C=O)CCO | 27 |
| N[C@@H]1OC[C@@H]2C(=O)C2=C1C[SiH3] | 42 |
| [NH2+]=C1OCC/C(=C\[O-])C12C[SiH2]2 | 43 |

| isomer | energy |
|---|---|
| C/C(C=O)=C(\C)C(C)N | 0 |
| C=C(/C(C)=C/N)C(C)O | 4 |
| C/C(=C\N)[C@@]1(C)O[C@H]1C | 12 |
| C[C@H](C=N)[C@@]1(C)O[C@H]1C | 13 |
| C=CO/C(C)=C(/C)CN | 17 |

| isomer | energy |
|---|---|
| C#CC[Si]1(O)CCCC1=C | 0 |
| C[C@@]12C=C=C[Si@]1(O)CCC2 | 18 |
| C#CC[Si](=O)C(=C)CCC | 31 |
| C#CC[Si@@]12CCC[C@]1(C)O2 | 31 |

| isomer | energy |
|---|---|
| CC[C@@]1(C)[C@@H](N)CCN1C | 0 |
| C=C(CC)N(C)CCCN | 13 |
| CC[C@@]1(C)[C@@H](CN)CN1C | 16 |

| isomer | energy |
|---|---|
| CCOC1=CCC=CC1F | 0 |
| CCOC1=C(F)C[C@@H]2C[C@H]12 | 12 |
| CCO[C@@]12C=CC[C@@H]1[C@@H]2F | 15 |